Easiest reactions found, calculated (gas phase, electronic energies; reactants and products apart; closed-shell steps only)

reaction, reaction energy, barrier (kcal/mol)
C#CC1C=CO1 >> C#C/C=C/C=O  -31.8 ± 0.3  21.4 ± 0.3
C#CC1C=CO1 >> C#C/C=C\C=O  -31.0 ± 0.3  28.6 ± 0.3
C#CC1C=CO1 >> C#C.C#CC=O  16.5 ± 0.3  66.0 ± 2.0
CCOC(C)N(C)O >> C=NC(C)OCC.O  -21.2 ± 0.6  62.3 ± 0.6
CCOC(C)N(C)O >> CCO/C(C)=N/C.O  -33.9 ± 0.6  64.7 ± 0.6
CCOC(C)N(C)O >> CCO/C(C)=N\C.O  -30.1 ± 0.6  68.4 ± 0.6
CCOC(C)N(C)O >> C=C.CC(O)N(C)O  15.7 ± 0.6  70.8 ± 0.6
CCOC(C)N(C)O >> CCOCC.CN=O  26.5 ± 0.6  105.1 ± 0.6
C=CCCN(F)F >> C=CC/C=N/F.F  -33.9 ± 0.5  52.0 ± 0.5
C=CCCN(F)F >> FC1CCN(F)C1  -51.7 ± 0.5  63.0 ± 2.1
C=CCCN(F)F >> C=CCN(F)CF  -33.0 ± 0.5  70.1 ± 0.5
C[C@]1(F)CC=CO[C@]1(C)F >> C=C1OC=CCC1(C)F.F  22.6 ± 0.7  56.5 ± 0.7
C[C@]1(F)CC=CO[C@]1(C)F >> C=C1CC=COC1(C)F.F  18.4 ± 0.7  62.7 ± 0.7
C[C@]1(F)CC=CO[C@]1(C)F >> C/C(F)=C(/C)F.C=CC=O  40.8 ± 0.7  67.0 ± 0.7
C[C@]1(F)CC=CO[C@]1(C)F >> C=C(F)C(C)(F)CCC=O  15.6 ± 0.7  69.2 ± 2.1
C[C@]1(F)CC=CO[C@]1(C)F >> C=C(F)C(C)(F)C/C=C\O  23.3 ± 0.7  76.5 ± 0.7
C[C@]1(F)CC=CO[C@]1(C)F >> CC(=O)C(C)(F)C/C=C\F  12.3 ± 0.7  85.9 ± 0.7
[BH3-]/[O+]=C(/C)C1=CC1 >> BOC(C)=C1CC1  -50.8 ± 0.5  12.2 ± 0.5
[BH3-]/[O+]=C(/C)C1=CC1 >> BO/C(C)=C/C=C  -70.1 ± 0.5  21.9 ± 0.5
[BH3-]/[O+]=C(/C)C1=CC1 >> [BH3-][OH+]C(=C)C1=CC1  14.9 ± 0.5  70.8 ± 0.5
CCN1NP1.ClCC1BC1 >> C=C([BH2-][NH+]1PN1CC)CCl  -42.0 ± 0.7  30.7 ± 0.8